Calculated reaction path (gas phase, electronic energies; from a machine-learned potential, ±2 kJ/mol)

ClCOCC1CC1 → C=O.ClCC1CC1 (loss of formaldehyde)

16
reactant, positions in Å
C -0.831 2.358 -0.477
O -0.379 1.478 0.463
C 0.545 0.494 -0.019
Cl -1.973 1.609 -1.679
C -0.082 -0.860 -0.124
C -0.250 -1.658 1.135
C 0.791 -2.057 0.129
H -1.401 3.128 0.027
H -0.032 2.777 -1.088
H 0.950 0.819 -0.981
H 1.359 0.461 0.706
H -0.852 -0.960 -0.874
H -1.130 -2.274 1.230
H 0.089 -1.202 2.054
H 1.827 -1.878 0.381
H 0.616 -2.941 -0.464

16
transition state, 256 kJ/mol above the reactant
C -0.733 2.475 0.646
O -0.142 1.550 1.191
C 0.776 0.198 -0.660
Cl -1.608 1.578 -1.638
C 0.006 -0.943 -0.584
C -0.279 -1.513 0.847
C 0.745 -2.183 0.083
H -1.762 2.729 0.912
H -0.225 3.161 -0.034
H 0.665 0.865 -1.506
H 1.529 0.393 0.089
H -0.747 -1.119 -1.333
H -1.268 -1.942 0.892
H -0.010 -0.837 1.641
H 1.784 -2.026 0.324
H 0.512 -3.092 -0.450

16
product, 28 kJ/mol relative to the reactant
C 0.143 2.437 1.638
O 0.794 1.444 1.853
C 0.275 0.304 -1.201
Cl -0.916 1.654 -1.263
C -0.398 -1.005 -0.965
C -0.787 -1.372 0.434
C 0.378 -2.059 -0.220
H -0.918 2.503 1.916
H 0.584 3.323 1.158
H 0.803 0.337 -2.149
H 0.959 0.544 -0.391
H -1.043 -1.345 -1.762
H -1.696 -1.936 0.569
H -0.564 -0.654 1.209
H 1.367 -1.795 0.127
H 0.263 -3.084 -0.533

Bond lengths, start to saddle to product (Å; atoms in order): C1–Cl4 1.82, 2.61, 3.19; O2–C3 1.43, 2.47, 3.30; C3–Cl4 3.22, 2.92, 1.80


O=CC1(SCO)C=N1 → C#N.[O-]C=C=[S+]CO (retro-[2+1] cycloaddition)

13
reactant, positions in Å
O -1.041 2.775 0.841
C -1.447 1.641 0.848
C -0.611 0.467 0.499
S 1.112 0.859 0.249
C 1.670 -0.748 -0.349
O 1.096 -1.122 -1.580
C -1.235 -0.745 0.010
N -1.010 -0.841 1.241
H -2.481 1.385 1.138
H 2.756 -0.662 -0.403
H 1.410 -1.526 0.363
H 1.248 -0.405 -2.202
H -1.585 -1.333 -0.822

13
transition state, 144 kJ/mol above the reactant
O -0.660 2.943 0.233
C -1.110 1.844 0.483
C -0.356 0.627 0.152
S 1.197 0.462 0.648
C 1.812 -0.837 -0.525
O 0.846 -1.231 -1.439
C -1.508 -0.957 0.557
N -1.822 -0.606 1.635
H -2.132 1.694 0.850
H 2.688 -0.389 -1.001
H 2.116 -1.695 0.069
H 0.247 -0.477 -1.561
H -1.437 -1.634 -0.269

13
product, 90 kJ/mol relative to the reactant
O -0.708 3.424 0.019
C -0.889 2.277 0.369
C -0.140 1.142 -0.155
S 1.202 0.661 0.581
C 1.665 -0.780 -0.502
O 0.659 -1.061 -1.398
C -1.570 -1.867 0.665
N -1.941 -1.318 1.610
H -1.703 1.986 1.057
H 2.600 -0.489 -0.986
H 1.842 -1.614 0.177
H 0.062 -0.273 -1.390
H -1.195 -2.340 -0.215

Bond lengths, start to saddle to product (Å; atoms in order): C3–C7 1.45, 2.00, 3.43; C3–N8 1.56, 2.42, 3.52